Substituent effects on [R]CC(CO)CC#C (loss of formaldehyde), computed (gas phase, electronic energies; products apart; closed-shell steps only; lowest routes found; ±0.6 kcal/mol)

R = chloromethyl: C#CCC(CO)CCCl → C#CCCCCCl.C=O

R,barrier / kcal/mol,reaction energy / kcal/mol
tert-butyl,93,18
dimethylphosphino,93,20
H,94,20
hydroxy,95,20
chloromethyl,95,20
trifluoromethyl,95,19
methylthio,96,20